Isomers, calculated energies in kcal/mol (electronic energies, gas phase; best shapes found; machine-learned potential)

C/C(=C/S)NNC=O < CC1(C=S)NNCO1 < C=C(C=S)NNCO < C[C@]12NN(CO1)[C@H]2S
0, 15 ± 1, 22 ± 1, 32 ± 1

NCC(=O)[SiH2]O < NCC1(O)O[SiH2]1 < O=C(O)C[NH2+][SiH2-] < NC/C(O)=[O+]\[SiH2-]
0, 30 ± 1, 37 ± 1, 51 ± 1

CCOC(C=O)C(C)(C)S < CCSC(C)(C)/C(O)=C\O < CCO/C(=C/O)C(C)(C)S < CCOC(C=[OH+])C(C)(C)[S-]
0, 1 ± 1, 8 ± 1, 57 ± 2

CC1(F)OCCC1=S < C=C1SCOC1(C)F < C/C(F)=C(/C)SC=O < C/C(F)=C(\C)SC=O < C=C(SCF)C(C)=O < C=C(F)C(=C)SCO
0, 2 ± 1, 3 ± 1, 5 ± 1, 10 ± 1, 23 ± 1